Calculated reactions (gas phase, electronic energies; reactants and products apart; closed-shell steps only; from a machine-learned potential)

CC(C)C[C@H:1]1[CH2:2][C@@H:3]2[C@@H](O)[C@H:4]12 → CC(C)C/[CH:1]=[CH:4]/C(O)[CH:3]=[CH2:2] (rearrangement): broken C1–C2, C3–C4; barrier 56.2 ± 2.0 kcal/mol, energy change -13.7 ± 0.4 kcal/mol

---

C[C@@H]1CC[C@@:2]1([NH:1]C)[S:3][NH2:4] → CC1CC/[C:2]1=[N:1]/C.[S-:3][NH3+:4] (fragmentation): broken N1–H5, C2–S3; formed N4–H5; barrier 31.7 ± 0.6 kcal/mol, energy change 35.5 ± 0.7 kcal/mol

---

C=[C:1]=N/C=[CH:2]/C.C[SiH:3](C)CN → C=[CH:1]/N=C/[CH:2](C)[Si:3](C)(C)CN (addition): broken Si3–H4; formed C1–H4, C2–Si3; barrier 43.7 ± 0.8 kcal/mol, energy change -39.1 ± 0.8 kcal/mol

---

Cc1ccc([C:2](C[CH2:3]C(C#N)=[O:4])=[O:1])cc1 → Cc1ccc([C:2]2([OH:1])C[CH:3]=C(C#N)[O:4]2)cc1 (rearrangement): broken C3–H5; formed O1–H5, C2–O4; barrier 38.3 ± 1.1 kcal/mol, energy change 6.1 ± 1.1 kcal/mol

---

CO[C:3](C[CH2:2]C(C1CO1)=[O:1])=[O:4] → CO[C@:3]1([OH:4])C[CH:2]=C([C@@H]2CO2)[O:1]1 (rearrangement): broken C2–H5; formed O1–C3, O4–H5; barrier 49.7 ± 0.4 kcal/mol, energy change 21.4 ± 0.4 kcal/mol

COC([CH2:3]C[C:2](C1CO1)=[O:1])=[O:4] → COC1=[CH:3]C[C@@:2]([C@@H]2CO2)([OH:1])[O:4]1 (rearrangement): broken C3–H5; formed O1–H5, C2–O4; barrier 55.4 ± 0.5 kcal/mol, energy change 26.2 ± 0.5 kcal/mol

COC(=O)CC[C:1](=O)[CH:2]1[CH2:3][O:4]1 → COC(=O)CC[C:1](=O)[CH2:3][CH:2]=[O:4] (rearrangement): broken C1–C2, C3–O4; formed C1–C3; barrier 64.4 ± 2.1 kcal/mol, energy change -21.3 ± 0.4 kcal/mol

COC(=O)C[CH2:2]C(C1CO1)=[O:1] → COC(=O)C/[CH:2]=C(/C1CO1)[OH:1] ([1,3] hydrogen shift): broken C2–H3; formed O1–H3; barrier 74.6 ± 0.5 kcal/mol, energy change 9.3 ± 0.5 kcal/mol

COC([CH2:1]CC(=O)C1CO1)=[O:2] → CO/C(=[CH:1]\CC(=O)C1CO1)[OH:2] ([1,3] hydrogen shift): broken C1–H3; formed O2–H3; barrier 77.1 ± 0.5 kcal/mol, energy change 31.2 ± 0.4 kcal/mol

---

CO[C@@:1]1([CH3:2])COC[C@H](C)[O:3]1 → CO[C:1](COCC(C)[OH:3])=[CH2:2] (rearrangement): broken C1–O3, C2–H4; formed O3–H4; barrier 68.7 ± 0.4 kcal/mol, energy change 16.6 ± 0.4 kcal/mol

CO[C@@]1(C)COC[C@H:1]([CH3:2])[O:3]1 → COC(C)(COC[CH:1]=[CH2:2])[OH:3] (rearrangement): broken C1–O3, C2–H4; formed O3–H4; barrier 72.3 ± 0.5 kcal/mol, energy change 16.4 ± 0.4 kcal/mol

CO[C@@]1(C)CO[CH2:1][C@H:2](C)[O:3]1 → COC(C)(CO/[CH:1]=[CH:2]/C)[OH:3] (rearrangement): broken C1–H4, C2–O3; formed O3–H4; barrier 82.2 ± 0.4 kcal/mol, energy change 11.0 ± 0.4 kcal/mol

C[C@:3]1([O:2][CH3:1])COC[C@H:4](C)[O:5]1 → C[C:3](COC[CH2:4]C)=[O:5].[CH2:1]=[O:2] (loss of formaldehyde): broken C1–H6, O2–C3, C4–O5; formed C4–H6; barrier 91.8 ± 0.4 kcal/mol, energy change 21.2 ± 0.5 kcal/mol

CO[C@]1(C)O[C@@H](C)[CH2:3][O:2][CH2:1]1 → COC(C)(OC(C)[CH3:3])[CH:1]=[O:2] (rearrangement): broken C1–H4, O2–C3; formed C3–H4; barrier 93.2 ± 2.0 kcal/mol, energy change 4.6 ± 0.4 kcal/mol

C[C@H]1CO[CH2:3][C@:2](C)([O:1]C)O1 → CC1CO[CH:3]=[C:2](C)O1.C[OH:1] (loss of methanol): broken O1–C2, C3–H4; formed O1–H4; barrier 99.9 ± 0.4 kcal/mol, energy change 18.5 ± 0.4 kcal/mol